Calculated reactions (gas phase, electronic energies; relative to separate molecules)

reactant: CO/[CH:4]=C/C=[CH2:3].O=C[C:2]1=[CH:1]C(=O)OC1=O
product: CO[C@H:4]1C=C[CH2:3][C@:2]2(C=O)C(=O)OC(=O)[C@@H:1]21
bonds: formed C1–C4, C2–C3
barrier: 14.6 ± 0.6 kcal/mol
reaction energy: -40.2 ± 0.6 kcal/mol

reactant: C=[CH:3]/C=[CH:4]/OC.O=C[C:2]1=[CH:1]C(=O)OC1=O
product: C=[C:3]=C[C@H:4](OC)[C@H:1]1C(=O)OC(=O)[C@@H:2]1C=O
bonds: broken C3–H5; formed C1–C4, C2–H5
barrier: 42.9 ± 0.6 kcal/mol
reaction energy: -9.4 ± 0.6 kcal/mol

* * *

reactant: CO/[CH:4]=C/C=[CH2:3].O=C1OC(=O)[C:2](Cl)=[CH:1]1
product: CO[C@H:4]1C=C[CH2:3][C@H:1]2C(=O)OC(=O)[C@:2]21Cl
bonds: formed C1–C3, C2–C4
barrier: 11.2 ± 1.0 kcal/mol
reaction energy: -38.6 ± 1.0 kcal/mol

reactant: CO/[CH:4]=C/C=[CH2:3].O=C1OC(=O)[C:2](Cl)=[CH:1]1
product: CO[C@H:4]1C=C[CH2:3][C@@:2]2(Cl)C(=O)OC(=O)[C@H:1]21
bonds: formed C1–C4, C2–C3
barrier: 14.4 ± 1.0 kcal/mol
reaction energy: -38.6 ± 1.0 kcal/mol

reactant: CO/[CH:4]=C/C=[CH2:3].O=C1C=C(Cl)[C:2](=[O:1])O1
product: CO[C@@H:4]1C=C[CH2:3][C@@:2]2(OC(=O)C=C2Cl)[O:1]1
bonds: formed O1–C4, C2–C3
barrier: 19.5 ± 1.0 kcal/mol
reaction energy: -20.6 ± 1.0 kcal/mol

reactant: C=C/[CH:3]=[CH:4]/OC.O=C1OC(=[O:1])C(Cl)=[CH:2]1
product: C=C[C@H:3]1[C@H:2]2C(=O)OC(=C2Cl)[O:1][C@@H:4]1OC
bonds: formed O1–C4, C2–C3
barrier: 51.3 ± 1.0 kcal/mol
reaction energy: +45.2 ± 1.0 kcal/mol

reactant: CO/C=C/[CH:4]=[CH2:3].O=C1OC(=[O:1])C=[C:2]1Cl
product: CO/C=C/[C@H:4]1[C@@:2]2(Cl)C=C(OC2=O)[O:1][CH2:3]1
bonds: formed O1–C3, C2–C4
barrier: 63.4 ± 1.0 kcal/mol
reaction energy: +50.4 ± 1.0 kcal/mol

* * *

reactant: C=C/[CH:2]=[CH:3]/OC.O=C1C=C([OH:1])C(=O)O1
product: C=C[CH2:2][CH:3](OC)[O:1]C1=CC(=O)OC1=O
bonds: broken O1–H4; formed O1–C3, H4–C2
barrier: 31.2 ± 0.6 kcal/mol
reaction energy: -10.9 ± 0.6 kcal/mol

reactant: CO/[CH:4]=C/C=[CH2:3].O=C1O[C:1](=[O:2])C=C1O
product: CO[C@H:4]1C=C[CH2:3][C@@:1]2(C=C(O)C(=O)O2)[O:2]1
bonds: formed C1–C3, O2–C4
barrier: 31.4 ± 0.6 kcal/mol
reaction energy: -16.6 ± 0.6 kcal/mol

reactant: CO/[CH:3]=C/C=[CH2:2].O=C1C=C([OH:1])C(=O)O1
product: CO[CH2:3]/C=C\[CH2:2][O:1]C1=CC(=O)OC1=O
bonds: broken O1–H4; formed O1–C2, H4–C3
barrier: 54.6 ± 0.6 kcal/mol
reaction energy: -3.0 ± 0.6 kcal/mol

reactant: CO/C=C/[CH:4]=[CH2:3].O=C1OC(=[O:1])C(O)=[CH:2]1
product: CO/C=C/[C@H:4]1[C@H:2]2C(=O)OC(=C2O)[O:1][CH2:3]1
bonds: formed O1–C3, C2–C4
barrier: 72.4 ± 0.7 kcal/mol
reaction energy: +57.1 ± 0.6 kcal/mol

* * *

reactant: C=C(OC)[CH:3]=[CH2:4].CS(=O)(C1=[CH:1]C(=O)OC1=O)=[O:2]
product: C=C(OC)[CH:3]1[CH:1]2C(=O)OC(=O)C2=S(C)(=O)[O:2][CH2:4]1
bonds: formed C1–C3, O2–C4
barrier: 33.3 ± 1.4 kcal/mol
reaction energy: -3.6 ± 1.2 kcal/mol

reactant: C=CC(=C)O[CH3:3].CS(=O)(C1=[CH:1]C(=O)OC1=O)=[O:2]
product: C=CC(=C)O[CH2:3][CH:1]1C(=O)OC(=O)C1=S(C)(=O)[OH:2]
bonds: broken C3–H4; formed C1–C3, O2–H4
barrier: 54.7 ± 1.2 kcal/mol
reaction energy: -4.1 ± 1.2 kcal/mol

* * *

reactant: COC(C=[CH2:4])=[CH2:3].O=C1OC(=O)[C:2](B(O)O)=[CH:1]1
product: COC1=C[CH2:4][C@@:2]2(B(O)O)C(=O)OC(=O)[C@H:1]2[CH2:3]1
bonds: formed C1–C3, C2–C4
barrier: 9.9 ± 1.1 kcal/mol
reaction energy: -40.2 ± 1.1 kcal/mol

* * *

reactant: COC(C=[CH2:4])=[CH2:3].O=C1OC(=O)[C:2](C2CC2)=[CH:1]1
product: COC1=C[CH2:4][C@H:1]2C(=O)OC(=O)[C@@:2]2(C2CC2)[CH2:3]1
bonds: formed C1–C4, C2–C3
barrier: 18.0 ± 0.7 kcal/mol
reaction energy: -40.0 ± 0.6 kcal/mol

* * *

reactant: CC(=[O:3])[OH:4].O=C1C=C[C:1](=[O:2])O1
product: CC([O:3][C:1]1([OH:2])C=CC(=O)O1)=[O:4]
bonds: broken O4–H5; formed C1–O3, O2–H5
barrier: 14.1 ± 0.5 kcal/mol
reaction energy: -1.7 ± 0.4 kcal/mol

reactant: CC(=O)[OH:3].O=C1OC(=O)[CH:2]=[CH:1]1
product: CC(=O)[O:3][CH:2]1C(=O)OC(=O)[CH2:1]1
bonds: broken O3–H4; formed C1–H4, C2–O3
barrier: 32.3 ± 0.5 kcal/mol
reaction energy: -11.3 ± 0.4 kcal/mol

reactant: O=C1C=C[C:1](=[O:2])O1.OC([CH3:3])=[O:4]
product: O=C1C=C[C:1]([OH:2])([O:4]C(O)=[CH2:3])O1
bonds: broken C3–H5; formed C1–O4, O2–H5
barrier: 43.1 ± 0.5 kcal/mol
reaction energy: +25.5 ± 0.5 kcal/mol

reactant: O=C1OC(=O)[CH:2]=[CH:1]1.OC([CH3:3])=[O:4]
product: O=C1OC(=O)[CH2:2][CH:1]1[O:4]C(O)=[CH2:3]
bonds: broken C3–H5; formed C1–O4, C2–H5
barrier: 49.4 ± 0.5 kcal/mol
reaction energy: +15.2 ± 0.5 kcal/mol

* * *

reactant: CC(=[O:3])[OH:4].O=C1OC(=O)[C:2](c2cccs2)=[CH:1]1
product: CC([O:3][C@H:1]1C(=O)OC(=O)[C@@H:2]1c1cccs1)=[O:4]
bonds: broken O4–H5; formed C1–O3, C2–H5
barrier: 35.4 ± 1.1 kcal/mol
reaction energy: -2.4 ± 1.1 kcal/mol

reactant: CC(=O)[OH:3].O=C1O[C:1](=[O:2])C=C1c1cccs1
product: CC(=O)[O:3][C:1]1([OH:2])C=C(c2cccs2)C(=O)O1
bonds: broken O3–H4; formed C1–O3, O2–H4
barrier: 41.0 ± 1.1 kcal/mol
reaction energy: -0.4 ± 1.1 kcal/mol

reactant: CC(=O)[OH:3].O=C1C=C(c2cccs2)[C:2](=[O:1])O1
product: CC(=O)[O:3][C:2]1([OH:1])OC(=O)C=C1c1cccs1
bonds: broken O3–H4; formed O1–H4, C2–O3
barrier: 44.8 ± 1.1 kcal/mol
reaction energy: -1.2 ± 1.1 kcal/mol

reactant: C[C:3](O)=[O:4].O=C1OC(=O)[CH:1]=C1c1scc[cH:2]1
product: C[C@@:3]1(O)[C@H:1]2C(=O)OC(=O)C2=C2SC=C[C@H:2]2[O:4]1
bonds: formed C1–C3, C2–O4
barrier: 46.5 ± 1.1 kcal/mol
reaction energy: +15.6 ± 1.1 kcal/mol

reactant: CC(=[O:3])[OH:4].O=C1C=C(c2c[cH:1][cH:2]s2)C(=O)O1
product: CC([O:3][CH:2]1SC(C2=CC(=O)OC2=O)=C[CH2:1]1)=[O:4]
bonds: broken O4–H5; formed C1–H5, C2–O3
barrier: 47.1 ± 1.1 kcal/mol
reaction energy: +5.4 ± 1.1 kcal/mol

reactant: O=C1C=C([c:1]2scc[cH:2]2)C(=O)O1.OC([CH3:3])=[O:4]
product: O=C1C=C([C@@H:1]2SC=C[C@H:2]2[O:4]C(O)=[CH2:3])C(=O)O1
bonds: broken C3–H5; formed C1–H5, C2–O4
barrier: 63.4 ± 1.1 kcal/mol
reaction energy: +37.6 ± 1.1 kcal/mol

* * *

reactant: CC(=[O:3])[OH:4].O=C1OC(=O)[C:2](c2ccc(Cl)cc2)=[CH:1]1
product: CC([O:3][C@H:1]1C(=O)OC(=O)[C@@H:2]1c1ccc(Cl)cc1)=[O:4]
bonds: broken O4–H5; formed C1–O3, C2–H5
barrier: 33.1 ± 1.3 kcal/mol
reaction energy: -4.3 ± 1.3 kcal/mol

reactant: C[C:3](O)=[O:4].O=C1OC(=O)[CH:1]=C1c1ccc(Cl)c[cH:2]1
product: C[C@:3]1(O)[C@H:2]2C=C(Cl)C=CC2=C2C(=O)OC(=O)[C@H:1]2[O:4]1
bonds: formed C1–O4, C2–C3
barrier: 50.2 ± 1.3 kcal/mol
reaction energy: +26.7 ± 1.3 kcal/mol

* * *

reactant: CC(=[O:3])[OH:4].O=C1O[C:1](=[O:2])C=C1Cl
product: CC([O:3][C:1]1([OH:2])C=C(Cl)C(=O)O1)=[O:4]
bonds: broken O4–H5; formed C1–O3, O2–H5
barrier: 14.9 ± 0.9 kcal/mol
reaction energy: -1.6 ± 0.8 kcal/mol

reactant: CC(=O)[OH:3].O=C1C=C(Cl)[C:1](=O)[O:2]1
product: CC(=O)[O:3][C:1](=O)/C(Cl)=C\C(=O)[OH:2]
bonds: broken C1–O2, O3–H4; formed C1–O3, O2–H4
barrier: 48.9 ± 0.8 kcal/mol
reaction energy: +2.7 ± 0.8 kcal/mol

reactant: O=C1OC(=O)[C:2](Cl)=[CH:1]1.OC([CH3:3])=[O:4]
product: O=C1OC(=O)[C:2](Cl)([O:4]C(O)=[CH2:3])[CH2:1]1
bonds: broken C3–H5; formed C1–H5, C2–O4
barrier: 50.5 ± 0.8 kcal/mol
reaction energy: +17.8 ± 0.8 kcal/mol

reactant: CC(=O)[OH:3].O=C1OC(=O)[C:2](Cl)=[CH:1]1
product: CC(=O)[O:3][C:2]1(Cl)C(=O)OC(=O)[CH2:1]1
bonds: broken O3–H4; formed C1–H4, C2–O3
barrier: 59.6 ± 0.8 kcal/mol
reaction energy: -10.1 ± 0.8 kcal/mol

* * *

reactant: CC(=O)C[C:2]1=[CH:1]C(=O)OC1=O.CC(=[O:3])[OH:4]
product: CC(=O)C[C@H:2]1C(=O)OC(=O)[C@@H:1]1[O:3]C(C)=[O:4]
bonds: broken O4–H5; formed C1–O3, C2–H5
barrier: 34.3 ± 0.6 kcal/mol
reaction energy: -11.0 ± 0.6 kcal/mol

reactant: CC(=O)CC1=C[C:1](=[O:2])OC1=O.OC([CH3:3])=[O:4]
product: CC(=O)CC1=C[C:1]([OH:2])([O:4]C(O)=[CH2:3])OC1=O
bonds: broken C3–H5; formed C1–O4, O2–H5
barrier: 43.8 ± 0.6 kcal/mol
reaction energy: +25.6 ± 0.6 kcal/mol

* * *

reactant: CC(=[O:3])[OH:4].O=C1O[C:1](=[O:2])C=C1C(F)F
product: CC([O:3][C:1]1([OH:2])C=C(C(F)F)C(=O)O1)=[O:4]
bonds: broken O4–H5; formed C1–O3, O2–H5
barrier: 14.9 ± 1.0 kcal/mol
reaction energy: -2.8 ± 1.0 kcal/mol

reactant: O=C1C=C(C(F)F)[C:2](=[O:1])O1.OC([CH3:3])=[O:4]
product: O=C1C=C(C(F)F)[C:2]([OH:1])([O:4]C(O)=[CH2:3])O1
bonds: broken C3–H5; formed O1–H5, C2–O4
barrier: 42.4 ± 1.0 kcal/mol
reaction energy: +25.9 ± 1.0 kcal/mol

reactant: CC(=O)[OH:3].O=C1C=C(C(F)F)[C:2](=[O:1])O1
product: CC(=O)[O:3][C:2]1([OH:1])OC(=O)C=C1C(F)F
bonds: broken O3–H4; formed O1–H4, C2–O3
barrier: 49.0 ± 1.0 kcal/mol
reaction energy: -1.8 ± 1.0 kcal/mol

reactant: C[C:3](O)=[O:4].O=C1OC(=O)[CH:1]=C1[CH:2](F)F
product: C[C:3](O)([CH:1]1C(=O)OC(=O)C1=[C:2](F)F)[OH:4]
bonds: broken C2–H5; formed C1–C3, H5–O4
barrier: 50.7 ± 1.0 kcal/mol
reaction energy: +1.5 ± 1.0 kcal/mol